Calculated reactions, lowest barriers found (electronic energies, gas phase; reactants and products apart; closed-shell steps only)

Start: C[C@@]1(Cl)ONC[C@]1(C)[SiH3]

| product | reaction energy (kcal/mol) | barrier (kcal/mol) | kind |
|---|---|---|---|
| C=C1ONCC1(C)[SiH3].Cl | 20 ± 1 | 33 ± 1 | loss of hydrogen chloride |
| C[C@](O)(Cl)[C@@](C)([SiH3])C=N | -26 ± 1 | 61 ± 2 |  |
| C=C(Cl)C(C)([SiH3])CNO | 18 ± 1 | 92 ± 1 |  |
| C=NO[C@@](C)(Cl)[C@@H](C)[SiH3] | 9 ± 1 | 107 ± 1 |  |


Start: CCOSCC.COCC(=S)Cl

| product | reaction energy (kcal/mol) | barrier (kcal/mol) | kind |
|---|---|---|---|
| CCSOCCSC(Cl)COC | -17 ± 1 | 70 ± 2 | addition |